[1,3] shift of a group: 13 computed examples (electronic energies, gas phase; closed-shell steps only)

(barrier, reaction energy; kJ/mol)
CN1OC2=CC1CC2 | CN1[C@@H]2C(=O)CC[C@@H]21 | 27 ± 9 | -435 ± 9
CC(=N)OC(=S)C(C)C | CC(=O)NC(=S)C(C)C | 117 ± 3 | -82 ± 3
C/C=C(\C#COC)OCF | C/C=C(/OCF)C(C)=C=O | 193 ± 9 | -167 ± 3
N#CC(S)(Br)C=O | O=CN=C=C(S)Br | 245 ± 2 | 82 ± 2
CCC(CC)=NCCl | C=NC(Cl)(CC)CC | 187 ± 2 | -13 ± 2
CNOC(=C=N)P(N)O | CNC(=N)C(=O)P(N)O | 115 ± 9 | -294 ± 3
CC1(Cl)CC=CO1 | C[C@@]1(Cl)C[C@H]1C=O | 252 ± 9 | 47 ± 2
FC1C=CSC1 | FC1C=CCS1 | 236 ± 2 | 3 ± 2
CCO/C(SC)=C(/O)CC | CCC(O)(CC)C(=O)SC | 234 ± 9 | -110 ± 3
S=NC1NS1 | C1=NSSN1 | 52 ± 8 | -188 ± 8
C#CC1(C)CC1 | CC1=C=CCC1 | 289 ± 9 | 100 ± 8
CCC12CCON=C1O2 | CCC12CCON1C2=O | 34 ± 9 | -92 ± 3
C1=N[C@@H]2C[C@H]1N2 | C1=N[C@H]2C[C@H]2N1 | 172 ± 2 | -91 ± 2